Calculated relative energies of isomers, kJ/mol (gas phase, electronic energies; best shapes found; ±1.5 kJ/mol)

isomer,energy
CC(=O)NCC(=N)O,0
C/C(O)=N\CC(N)=O,7
C/C(O)=N\CC(=N)O,58

isomer,energy
C/C=C1\C[C@H](C)C[C@@H]1O,0
C/C=C(/C=O)CC(C)C,6
C/C=C\CC(C)CC=O,39
C=C(CC)C(O)/C=C\C,81
C=CCC(O)C(=C)CC,86